Lowest calculated barriers found (electronic energies, gas phase; products apart; machine-learned potential, ±0.6 kcal/mol)

product, barrier, reaction energy (kcal/mol)

# CCC(C)C(=O)OC#N
CCC(C)C(=O)N=C=O	33.3	-22.5
C/C=C(/O)OC#N.C=C	67.4	51.4
CC/C(C)=C(\O)OC#N	83.5	23.6
CCC1CC(=N)OC1=O	83.7	-23.0
CC(C=O)CCOC#N	88.3	16.8

# CCC(CN)/N=N/C
C=N.CC/C=N/NC	43.5	23.8
C=C.CN/N=C/CN	52.7	28.1
CC/C(CN)=N/NC	56.3	-1.8
C=NNC(CC)CN	66.9	1.3
CCCC(N)/N=N/C	120.2	-3.3